Computed activation energies (electronic energies, gas phase; relative to separate molecules; machine-learned potential)

**CC=C=CC=C=N**
→ C/C=C/C=C\C#N: activation energy 142 ± 2 kJ/mol
→ C/C=C\C=C/C#N: activation energy 143 ± 2 kJ/mol
→ CCC1=CC1C#N: activation energy 179 ± 2 kJ/mol
→ CC#C/C=C\C=N: activation energy 183 ± 2 kJ/mol
→ CC=C=CC1C=N1: activation energy 263 ± 2 kJ/mol
→ C=C/C=C\C=C=N: activation energy 297 ± 2 kJ/mol
→ C#C/C=C\C(C)=N: activation energy 328 ± 2 kJ/mol

**COC(C)C1=CCCS1**
→ C/C=C1/CCCS1.C=O: activation energy 203 ± 3 kJ/mol
→ COC(C)C(=S)C1CC1: activation energy 272 ± 9 kJ/mol
→ C/C=C\C(=S)C(C)OC: activation energy 305 ± 3 kJ/mol
→ C=CCC(=S)C(C)OC: activation energy 323 ± 3 kJ/mol
→ COC1=CCCSC1C: activation energy 386 ± 3 kJ/mol

**CC(Br)CC1(C)CC1**
→ Br.C=CCC1(C)CC1: activation energy 222 ± 2 kJ/mol
→ C=C(CC)CC(C)Br: activation energy 326 ± 9 kJ/mol

**CC1C=NC1=S.CN(P)/N=C/Cl**
→ CC1CN(PN(C)/N=C/Cl)C1=S: activation energy 123 ± 4 kJ/mol
→ C=N/C(=C/C)SPN(C)/N=C/Cl: activation energy 212 ± 9 kJ/mol